Reactions found by calculation (gas phase, no zero-point energy; reactants and products apart; closed-shell steps only; ±0.03 eV)

reactant: CC[C@@H](C)[C@@H]1[C@H](C)C[CH2:3][B:1]1[NH2:2]
product: CC[C@@H](C)C([C@H](C)C[CH3:3])[B:1]=[NH:2]
bonds: broken B1-C3, N2-H4; formed C3-H4
barrier: 3.28 eV
reaction energy: 1.04 eV

reactant: CC[C@@H](C)[C@@H:1]1[C@H](C)CC[B:2]1[NH2:3]
product: CC[C@@H](C)[CH2:1][C@H](C)CC[B:2]=[NH:3]
bonds: broken C1-B2, N3-H4; formed C1-H4
barrier: 3.29 eV
reaction energy: 0.91 eV

* * *

reactant: C[C@H]1[C@H](F)[CH2:1][C@H:2]([Cl:3])[C@]1(F)CO
product: C[C@H]1[C@H](F)[CH:1]=[CH:2][C@]1(F)CO.[ClH:3]
bonds: broken C1-H4, C2-Cl3; formed Cl3-H4
barrier: 2.44 eV
reaction energy: 0.77 eV

reactant: C[C@H]1[C@H](F)C[C@H](Cl)[C@:1]1([F:2])[CH2:3]O
product: C[C@H]1[C@H](F)C[C@H](Cl)/[C:1]1=[CH:3]/O.[FH:2]
bonds: broken C1-F2, C3-H4; formed F2-H4
barrier: 2.67 eV
reaction energy: 0.56 eV

reactant: C[C@@H]1[C@@](F)(CO)[C@@H](Cl)[CH2:3][C@H:1]1[F:2]
product: C[C@@H]1[C@@](F)(CO)[C@@H](Cl)[CH:3]=[CH:1]1.[FH:2]
bonds: broken C1-F2, C3-H4; formed F2-H4
barrier: 2.81 eV
reaction energy: 0.59 eV

reactant: C[C@H:1]1[C@H](F)C[C@H](Cl)[C@@:2]1(CO)[F:3]
product: C[C@:1]1([F:3])[C@H](F)C[C@H](Cl)[C@H:2]1CO
bonds: broken C1-H4, C2-F3; formed C1-F3, C2-H4
barrier: 3.50 eV
reaction energy: -0.02 eV

* * *

reactant: CC1C(F)=N[NH:1]1.CSN[C:2]#CN
product: CSN[C@@H:2]([C]N)[N:1]1N=C(F)[C@H]1C
bonds: broken N1-H3; formed N1-C2, H3-C2
barrier: 1.59 eV
reaction energy: -0.53 eV

reactant: CC1N[N:1]=[C:2]1F.CSNC#C[NH2:3]
product: CSNC#C[NH:3][C@:2]1(F)[C@@H](C)N[NH:1]1
bonds: broken N3-H4; formed N1-H4, C2-N3
barrier: 2.10 eV
reaction energy: -0.91 eV